Computed reactions, easiest found (gas phase, electronic energies; relative to separate molecules; products apart, ions in contact; from a machine-learned potential)

Reactant: CC1(Br)OCS1
Product: Br.C=C1OCS1
Barrier: 28.3 ± 0.4 kcal/mol
Reaction energy: 19.7 ± 0.5 kcal/mol

Reactant: CC1(Br)OCS1
Product: C=O.CC(=S)Br
Barrier: 41.0 ± 0.4 kcal/mol
Reaction energy: 10.8 ± 0.5 kcal/mol

Reactant: CC1(Br)OCS1
Product: C=S.CC(=O)Br
Barrier: 43.1 ± 0.5 kcal/mol
Reaction energy: 1.2 ± 0.5 kcal/mol

Reactant: CC1(Br)OCS1
Product: CC(=O)SCBr
Barrier: 53.4 ± 0.4 kcal/mol
Reaction energy: -24.9 ± 0.4 kcal/mol

Reactant: CCOC(=O)[C@H]1[C@H](O)N1F
Product: CCOC(=O)/C=N/C=O.F
Barrier: 22.2 ± 0.7 kcal/mol
Reaction energy: -52.0 ± 0.7 kcal/mol

Reactant: CCOC(=O)[C@H]1[C@H](O)N1F
Product: CCOC(=O)/C=N\C(O)F
Barrier: 23.3 ± 0.7 kcal/mol
Reaction energy: -60.0 ± 0.7 kcal/mol

Reactant: CCOC(=O)[C@H]1[C@H](O)N1F
Product: CCOC(=O)C(C=O)NF
Barrier: 45.9 ± 0.8 kcal/mol
Reaction energy: -15.3 ± 0.7 kcal/mol

Reactant: CCOC(=O)[C@H]1[C@H](O)N1F
Product: C=C.O=C(O)[C@H]1[C@H](O)N1F
Barrier: 53.3 ± 0.7 kcal/mol
Reaction energy: 19.1 ± 0.7 kcal/mol

Reactant: CCOC(=O)[C@H]1[C@H](O)N1F
Product: CCOC(=O)C1=NC1O.F
Barrier: 53.5 ± 0.7 kcal/mol
Reaction energy: -23.1 ± 0.7 kcal/mol

Reactant: CCOC(=O)[C@H]1[C@H](O)N1F
Product: CCOC(=O)F.OC1C=N1
Barrier: 54.6 ± 0.7 kcal/mol
Reaction energy: -21.1 ± 0.7 kcal/mol

Reactant: CCOC(=O)[C@H]1[C@H](O)N1F
Product: CCO/C(O)=C/C(O)=N/F
Barrier: 58.0 ± 0.7 kcal/mol
Reaction energy: -20.1 ± 0.7 kcal/mol

Reactant: CC1(N)NP1.O=NC=C(S)S
Product: CC1(N)N[P-]1.O/N=C/C(S)=[SH+]
Barrier: 28.0 ± 0.8 kcal/mol
Reaction energy: 8.1 ± 2.1 kcal/mol

Reactant: CNC(F)=C=C=C=O
Product: C=[NH+]/C(F)=C/C#C[O-]
Barrier: 33.7 ± 0.6 kcal/mol
Reaction energy: 2.6 ± 0.7 kcal/mol

Reactant: CNC(F)=C=C=C=O
Product: C/N=C(\F)C#CC=O
Barrier: 35.9 ± 0.6 kcal/mol
Reaction energy: -16.8 ± 0.6 kcal/mol

Reactant: CNC(F)=C=C=C=O
Product: C/N=C(\F)C1=CC1=O
Barrier: 37.5 ± 2.1 kcal/mol
Reaction energy: -11.8 ± 0.6 kcal/mol

Reactant: CNC(F)=C=C=C=O
Product: C/N=C(\F)C=C=C=O
Barrier: 43.1 ± 0.7 kcal/mol
Reaction energy: -23.0 ± 0.6 kcal/mol

Reactant: CNC(F)=C=C=C=O
Product: C=[NH+]C(F)=C=C=C[O-]
Barrier: 49.5 ± 0.6 kcal/mol
Reaction energy: 12.1 ± 0.6 kcal/mol

Reactant: CNC(F)=C=C=C=O
Product: CN=C=C=C=C=O.F
Barrier: 53.7 ± 2.1 kcal/mol
Reaction energy: 15.7 ± 2.1 kcal/mol

Reactant: CC1=C=NCOP1
Product: C=O.CC(=P)C#N
Barrier: 15.2 ± 0.5 kcal/mol
Reaction energy: 2.3 ± 0.5 kcal/mol

Reactant: CC1=C=NCOP1
Product: CC1C2=NCOP21
Barrier: 48.2 ± 0.6 kcal/mol
Reaction energy: 3.2 ± 0.5 kcal/mol

Reactant: CC(O)(CN)SCN
Product: C=N.CC(O)(S)CN
Barrier: 46.7 ± 0.6 kcal/mol
Reaction energy: 21.6 ± 0.6 kcal/mol

Reactant: CC(O)(CN)SCN
Product: CC(=O)CN.NCS
Barrier: 49.1 ± 0.6 kcal/mol
Reaction energy: 12.2 ± 0.6 kcal/mol

Reactant: CC(O)(CN)SCN
Product: C=C(O)CN.NCS
Barrier: 65.6 ± 0.6 kcal/mol
Reaction energy: 22.1 ± 0.6 kcal/mol

Reactant: CC(O)(CN)SCN
Product: C=C(CN)SCN.O
Barrier: 67.9 ± 0.6 kcal/mol
Reaction energy: 19.6 ± 0.6 kcal/mol

Reactant: CC(O)(CN)SCN
Product: C.NCSC(=O)CN
Barrier: 91.1 ± 0.6 kcal/mol
Reaction energy: 1.9 ± 0.6 kcal/mol